Retro-[2+2] cycloaddition, calculated (gas phase, no zero-point energy; products apart; closed-shell steps only; from a machine-learned potential)

(barrier, reaction energy; kJ/mol)
- C=C1ON(C#CN)P1F → C=C=O.NC#C/N=P/F: 23 ± 9, -128 ± 3
- CC#CC1(F)COC1=O → C=C(F)C#CC.O=C=O: 181 ± 3, -92 ± 3
- C[SiH2][C@]1(C)C(=S)C[C@@H]1F → C=C=S.C[SiH2]/C(C)=C\F: 222 ± 9, +126 ± 3
- C=C1C[C@]2(CCNS2)[C@@H]1C → C/C=C1\CCNS1.C=C=C: 244 ± 3, +133 ± 3
- C=NC1(C)COC1(C)C → C=NC(C)=C(C)C.C=O: 254 ± 3, +53 ± 3
- CCC1CC(C)(C)P1OC → C=C(C)C.CC/C=P/OC: 293 ± 9, +113 ± 3